Calculated relative energies of isomers, kcal/mol (gas phase, electronic energies; best shapes found; from a machine-learned potential, ±0.6 kcal/mol)

CCN(C)C(C)(C)OC < COCN(C)C(C)(C)C < CCN(OC)C(C)(C)C
0.0, 1.4, 24.2

C#CP1[C@H](F)[C@H]1CF < C#CP(/C=C\F)CF < FCP1=C=CC(F)C=1 < C#CP(#CCF)CF
0.0, 0.8, 40.2, 52.6

C#CC(=O)/C(Cl)=N\C(N)=C\S < C#C/C(OS)=C(Cl)/N=C/[C]N < C#C/C(OS)=C(\Cl)N1C=C1N
0.0, 60.4, 80.9

C[C@](O)(CO)C[C@H](O)Br < CC(CO)(CO)C(O)Br < C[C@](Br)(CO)[C@H](O)CO
0.0, 3.1, 4.1

NC1NNC12CC2 < NNC(N)C1=CC1 < N[C-]1N[NH2+]C12CC2
0.0, 19.4, 74.0

C=NC=C1CCCC1 < C=N/C=C1\CCC1C < C=CCC(=C)CN=C < C=NC[C@]12CC[C@H]1C2
0.0, 20.4, 21.8, 32.0

CC1=C/C(=C/Cl)[SiH2]C1 < CC1=C[SiH2]C=C1CCl < CC1C[SiH]=C/C1=C/Cl < C[C@]12C[SiH2][C@H]1/C2=C/Cl
0.0, 3.2, 24.1, 37.3

O=C(F)C(O)(F)C1=NC1 < O=C(F)/C(F)=C1/CN1O < C=C(N=O)/C(F)=C(\O)F < O/C(F)=C(/F)C12CN1O2
0.0, 38.3, 39.0, 63.4

CCC(C)(CC#N)OC(C)=O < CCC(C)(C#N)COC(C)=O < C=C(O)OCC(C)(C#N)CC
0.0, 2.7, 28.8

O=C1OCCC=C1S < O=C1OCCCC1=S < C=CCC(=S)C(=O)O < O=CCCC(=S)C=O < C=COC(=O)C(=C)S < O=C=C(S)CCC=O
0.0, 7.6, 11.8, 20.8, 22.3, 23.8